[3,3] sigmatropic shift: 6 computed examples (gas phase, electronic energies; closed-shell steps only; ±0.6 kcal/mol)

barrier, reaction energy in kcal/mol
C#COC(C)(C)C(=C)C → CC(C)=C(C)CC=C=O: 17, -36
CC(=S)CC1N=CCO1 → C=C(C)SC1COC=N1: 29, -1
C=NCC(O)/C(Cl)=C/F → C=NCC(F)/C(Cl)=C\O: 31, -2
C=NCO/C(=C/N=O)C1CS1 → C=NC[C@@H](N=O)C(=O)[C@H]1CS1: 31, -9
C=NCC(O)/C(Cl)=C/F → C=NCC(F)/C(Cl)=C/O: 35, -6
O=C1C(=S)NC2CSC=C12 → N=C1SC2SCC=C2C1=O: 56, 5